COC(=O)OCO with 10 partners: lowest computed barriers found (gas phase, no zero-point energy; reactants and products apart; closed-shell steps only)

barrier and reaction energy in kcal/mol
dimethylborane → COC(OCO)OB(C)C   14.5 ± 0.7   -29.7 ± 0.7
formic acid → COC(O)(OC=O)OCO   17.7 ± 0.4   +12.6 ± 0.4
hydrogen chloride → COC(O)(Cl)OCO   25.0 ± 0.6   +14.7 ± 0.6
acetic acid → COC(=O)OCOC(C)(O)O   38.4 ± 0.5   +4.5 ± 0.4
pyrrole → CO[C@@]1(OCO)O[C@@H]2C=C[C@H]1N2   43.4 ± 0.9   +34.4 ± 0.9
performic acid → COC(=O)OCOC=O.OO   44.2 ± 0.5   +6.6 ± 0.4
isoprene → COC1(OCO)CC=C(C)CO1   48.9 ± 0.5   -2.4 ± 0.5
methanethiol → COC(=O)SC.OCO   49.4 ± 0.7   +2.6 ± 0.6
boron trifluoride → C=O.COC(=[OH+])O[B-](F)(F)F   58.2 ± 0.8   +6.2 ± 0.8
dimethylamine → COC(=O)OCN(C)C.O   76.9 ± 0.7   -6.8 ± 0.7